Calculated reactions (gas phase, no zero-point energy; relative to separate molecules; closed-shell steps only)

reactant: C/C(=C\C(C)O)NS
product: CC(=N)[C@H](S)[C@@H](C)O
barrier: 224 ± 9 kJ/mol

reactant: C/C(=C\C(C)O)NS
product: C/C(CC(C)O)=N\S
barrier: 235 ± 2 kJ/mol

reactant: C/C(=C\C(C)O)NS
product: C=C(C)NS.CC=O
barrier: 272 ± 2 kJ/mol

reactant: C/C(=C\C(C)O)NS
product: CC=C=C(C)NS.O
barrier: 328 ± 2 kJ/mol

reactant: C/C(=C\C(C)O)NS
product: C.C/C(=C\C=O)NS
barrier: 363 ± 2 kJ/mol

reactant: CC[C@H]([C@@H](C)Br)[C@@H](C)CC
product: Br.C/C=C(\CC)C(C)CC
barrier: 203 ± 3 kJ/mol

reactant: CC[C@H]([C@@H](C)Br)[C@@H](C)CC
product: CC[C@H](CCBr)[C@@H](C)CC
barrier: 290 ± 3 kJ/mol

reactant: CC[C@H]([C@@H](C)Br)[C@@H](C)CC
product: CC/C=C(\C)Br.CCCC
barrier: 364 ± 9 kJ/mol

reactant: C=C(CS)CS.CC1=C(CS)N1
product: CC1=NC1(CS)CC(CS)CS
barrier: 52 ± 4 kJ/mol

reactant: C=C(CS)CS.CC1=C(CS)N1
product: C=C(CS)CS.CC1=NC1CS
barrier: 218 ± 9 kJ/mol

reactant: ON1CN2SSC12
product: O[N+]1(S[S-])C=NC1
barrier: 67 ± 2 kJ/mol

reactant: ON1CN2SSC12
product: ON(C=S)CN=S
barrier: 106 ± 2 kJ/mol

reactant: ON1CN2SSC12
product: C=NSS/C=N\O
barrier: 205 ± 9 kJ/mol

reactant: ON1CN2SSC12
product: OC1N2CN1SS2
barrier: 224 ± 2 kJ/mol

reactant: BC(F)C(=C)F.NNC1OCO1
product: B[C@H](F)[C@@](C)(F)NNC1OCO1
barrier: 339 ± 4 kJ/mol

reactant: [NH2+]=CC(O)(P)c1nn[n-]n1
product: N#[N+][C@H](N=[N-])[C@@](O)(P)C=N
barrier: 135 ± 3 kJ/mol

reactant: C#CC(=C=O)N1OO1.CN1CNSC1
product: C#CC(=C=O)N=O.CN1CNS(=O)C1
barrier: 41 ± 4 kJ/mol

reactant: C=NC[C@](C)(P)O[C@H](N)C=O
product: C=NCC(C)=P.NC(O)C=O
barrier: 210 ± 3 kJ/mol

reactant: C=NC[C@](C)(P)O[C@H](N)C=O
product: C=C(P)OC(N)C=O.C=NC
barrier: 255 ± 3 kJ/mol

reactant: C=NC[C@](C)(P)O[C@H](N)C=O
product: C=N/C=C(\C)P.NC(O)C=O
barrier: 258 ± 3 kJ/mol

reactant: C=NC[C@](C)(P)O[C@H](N)C=O
product: C=NCC(C)(O)P.NC=C=O
barrier: 279 ± 3 kJ/mol

reactant: C=NC[C@](C)(P)O[C@H](N)C=O
product: C=NCC(C)(P)O/C(N)=C/O
barrier: 314 ± 3 kJ/mol

reactant: C#CCPOC.NC(O)CC=S
product: C=C(CPOC)OC(N)CC=S
barrier: 217 ± 4 kJ/mol

reactant: C#CCPOC.NC(O)CC=S
product: C=C(CNC(O)CC=S)POC
barrier: 341 ± 9 kJ/mol

reactant: C[C@]12C[C@](N)(S1)C(=O)P2
product: CC1(S)CC(=N)C(=O)P1
barrier: 143 ± 3 kJ/mol

reactant: C[C@]12C[C@](N)(S1)C(=O)P2
product: CC(=S)CC(=[NH2+])C([O-])=P
barrier: 178 ± 3 kJ/mol

reactant: C[C@]12C[C@](N)(S1)C(=O)P2
product: CC1(C)PC(=O)C(=N)S1
barrier: 402 ± 3 kJ/mol

reactant: CCCC(Br)OC=N
product: Br.C#N.CCCC=O
barrier: 171 ± 3 kJ/mol

reactant: CCCC(Br)OC=N
product: Br.CC/C=C/OC=N
barrier: 177 ± 2 kJ/mol

reactant: CCCC(Br)OC=N
product: CCCC=O.N=CBr
barrier: 228 ± 2 kJ/mol

reactant: CCCC(Br)OC=N
product: CC/C=C/Br.NC=O
barrier: 245 ± 2 kJ/mol

reactant: CCCC(Br)OC=N
product: C#N.CCCC(O)Br
barrier: 274 ± 2 kJ/mol

reactant: CCCC(Br)OC=N
product: CCC(CBr)OC=N
barrier: 294 ± 2 kJ/mol

reactant: CCCC(Br)OC=N
product: CCCC(Br)NC=O
barrier: 316 ± 2 kJ/mol

reactant: O=C=NC(=O)C=C1CCC1
product: N=C=O.O=C=CC1=CCC1
barrier: 238 ± 3 kJ/mol

reactant: O=C=NC(=O)C=C1CCC1
product: N#CO.O=C=C=C1CCC1
barrier: 259 ± 3 kJ/mol

reactant: O=C=NC(=O)C=C1CCC1
product: N=C=O.O=C=C=C1CCC1
barrier: 262 ± 3 kJ/mol

reactant: O=C=NC(=O)C=C1CCC1
product: O=C=NC(=O)CC1=CCC1
barrier: 281 ± 3 kJ/mol

reactant: O=C=NC(=O)C=C1CCC1
product: O=C=N/C(O)=C/[C@@]12C[C@@H]1C2
barrier: 293 ± 3 kJ/mol